Lowest calculated barriers found (electronic energies, gas phase; products apart; closed-shell steps only; from a machine-learned potential)

reactant: C/N=N/C(C)(SC)C(C)C
product: C=CC.CN/N=C(\C)SC
barrier: 2.26 ± 0.03 eV
reaction energy: 0.90 ± 0.03 eV

reactant: C/N=N/C(C)(SC)C(C)C
product: C=NNC(C)(SC)C(C)C
barrier: 2.81 ± 0.03 eV
reaction energy: 0.06 ± 0.03 eV

---

reactant: CCC(O)(C#N)CN
product: C=N.CCC(O)=C=N
barrier: 2.79 ± 0.02 eV
reaction energy: 2.52 ± 0.02 eV

reactant: CCC(O)(C#N)CN
product: CC/C(C#N)=C\N.O
barrier: 3.33 ± 0.02 eV
reaction energy: 0.31 ± 0.02 eV

reactant: CCC(O)(C#N)CN
product: C=C.N=C=C(O)CN
barrier: 3.46 ± 0.02 eV
reaction energy: 2.62 ± 0.02 eV

reactant: CCC(O)(C#N)CN
product: CCC1(O)CNC1=N
barrier: 4.05 ± 0.02 eV
reaction energy: 0.68 ± 0.02 eV

reactant: CCC(O)(C#N)CN
product: CC.N#CC(=O)CN
barrier: 4.20 ± 0.02 eV
reaction energy: 0.89 ± 0.02 eV

---

reactant: C=C(N)[C@@H](CS)[C@@]1(C)CO1
product: C=C(N)C(CS)C(=C)CO
barrier: 2.51 ± 0.03 eV
reaction energy: -0.28 ± 0.03 eV

reactant: C=C(N)[C@@H](CS)[C@@]1(C)CO1
product: C=C(N)/C(CS)=C(/C)CO
barrier: 2.53 ± 0.03 eV
reaction energy: -0.42 ± 0.03 eV

reactant: C=C(N)[C@@H](CS)[C@@]1(C)CO1
product: CC(=N)[C@@H](CS)[C@@]1(C)CO1
barrier: 2.88 ± 0.03 eV
reaction energy: -0.09 ± 0.03 eV

reactant: C=C(N)[C@@H](CS)[C@@]1(C)CO1
product: C=C([NH3+])[C-](CS)C1(C)CO1
barrier: 3.16 ± 0.03 eV
reaction energy: 2.14 ± 0.03 eV

---

reactant: C[C@@H]1C[C@H](N)[C@@H](O)S1
product: C[C@@H](S)C[C@H](N)C=O
barrier: 2.08 ± 0.02 eV
reaction energy: 0.51 ± 0.02 eV

reactant: C[C@@H]1C[C@H](N)[C@@H](O)S1
product: CC1CC(N)=CS1.O
barrier: 2.98 ± 0.02 eV
reaction energy: 0.38 ± 0.02 eV

reactant: C[C@@H]1C[C@H](N)[C@@H](O)S1
product: C[C@@H]1C=C[C@@H](O)S1.N
barrier: 3.03 ± 0.03 eV
reaction energy: 0.62 ± 0.02 eV

reactant: C[C@@H]1C[C@H](N)[C@@H](O)S1
product: C=CC[C@H](N)[C@@H](O)S
barrier: 3.16 ± 0.02 eV
reaction energy: 0.80 ± 0.02 eV

reactant: C[C@@H]1C[C@H](N)[C@@H](O)S1
product: CC(S)C/C(N)=C/O
barrier: 3.16 ± 0.02 eV
reaction energy: 0.56 ± 0.02 eV

reactant: C[C@@H]1C[C@H](N)[C@@H](O)S1
product: CC(C)SC(O)C=N
barrier: 4.48 ± 0.02 eV
reaction energy: 0.57 ± 0.02 eV

---

reactant: CN1OC(=O)C1(Cl)C#N
product: C/N=C(\Cl)C#N.O=C=O
barrier: 1.25 ± 0.03 eV
reaction energy: -2.59 ± 0.03 eV

reactant: CN1OC(=O)C1(Cl)C#N
product: C/N=C(/Cl)C#N.O=C=O
barrier: 1.27 ± 0.03 eV
reaction energy: -2.53 ± 0.03 eV

reactant: CN1OC(=O)C1(Cl)C#N
product: C=NOC(=O)C(Cl)=C=N
barrier: 2.24 ± 0.03 eV
reaction energy: 0.43 ± 0.03 eV

---

reactant: C=NC(CC)N=C
product: C#N.CC/C=N/C
barrier: 1.75 ± 0.02 eV
reaction energy: 0.03 ± 0.02 eV

reactant: C=NC(CC)N=C
product: C=C.C=N/C=N/C
barrier: 2.40 ± 0.02 eV
reaction energy: 1.00 ± 0.02 eV

reactant: C=NC(CC)N=C
product: C=N.C=N/C=C\C
barrier: 2.92 ± 0.02 eV
reaction energy: 0.85 ± 0.02 eV

reactant: C=NC(CC)N=C
product: C=N[C-](CC)[NH+]=C
barrier: 2.96 ± 0.02 eV
reaction energy: 0.81 ± 0.02 eV

reactant: C=NC(CC)N=C
product: CCC1N=CCN1
barrier: 3.66 ± 0.02 eV
reaction energy: -0.87 ± 0.02 eV

---

reactant: CS[C@@H](Cl)[C@@H](C)/C=C/F
product: CS/C=C(C)/C=C/F.Cl
barrier: 1.77 ± 0.03 eV
reaction energy: 0.51 ± 0.03 eV

reactant: CS[C@@H](Cl)[C@@H](C)/C=C/F
product: C[C@@H](/C=C/F)[C@@H](C)SCl
barrier: 3.05 ± 0.03 eV
reaction energy: 0.06 ± 0.03 eV

reactant: CS[C@@H](Cl)[C@@H](C)/C=C/F
product: CS[C@]1(Cl)[C@H](CF)[C@@H]1C
barrier: 3.17 ± 0.09 eV
reaction energy: 0.27 ± 0.03 eV

reactant: CS[C@@H](Cl)[C@@H](C)/C=C/F
product: CC(C=S)/C=C/F.CCl
barrier: 3.78 ± 0.03 eV
reaction energy: 1.01 ± 0.03 eV

reactant: CS[C@@H](Cl)[C@@H](C)/C=C/F
product: C[C@H]1[C@H](CF)CS[C@H]1Cl
barrier: 4.11 ± 0.03 eV
reaction energy: -0.84 ± 0.03 eV

---

reactant: CC(=O)C1(O)CN1S
product: C=[N+]([S-])/C(O)=C(/C)O
barrier: 1.83 ± 0.09 eV
reaction energy: 0.16 ± 0.02 eV

reactant: CC(=O)C1(O)CN1S
product: CC(=O)C(=O)CNS
barrier: 1.85 ± 0.02 eV
reaction energy: -0.66 ± 0.02 eV

reactant: CC(=O)C1(O)CN1S
product: C[C@@]1(O)SN2C[C@]21O
barrier: 1.98 ± 0.02 eV
reaction energy: 0.33 ± 0.02 eV

reactant: CC(=O)C1(O)CN1S
product: C/C(O)=C(/O)CN=S
barrier: 2.06 ± 0.03 eV
reaction energy: 0.47 ± 0.09 eV

reactant: CC(=O)C1(O)CN1S
product: C/C(O)=C(O)/C=N/S
barrier: 2.28 ± 0.09 eV
reaction energy: -0.48 ± 0.02 eV

---

reactant: O=C(O)CC1([N+](=O)[O-])C=CC=[O+]1
product: O=C(O)CC1=[O+]C=CC1[N+](=O)[O-]
barrier: 0.58 ± 0.04 eV
reaction energy: 0.27 ± 0.04 eV

---

reactant: CC1=C(N=C=O)CNC1
product: C=C1CNC/C1=N/C=O
barrier: 2.04 ± 0.03 eV
reaction energy: 0.85 ± 0.03 eV

reactant: CC1=C(N=C=O)CNC1
product: O=C=N[C@@]12CNC[C@@H]1C2
barrier: 3.24 ± 0.03 eV
reaction energy: 0.46 ± 0.03 eV

reactant: CC1=C(N=C=O)CNC1
product: C=NC/C(C)=C/N=C=O
barrier: 3.70 ± 0.03 eV
reaction energy: 0.63 ± 0.03 eV

---

reactant: CN[C@@H]1OC[C@@H](C)[C@H]1C
product: C/N=C/[C@H](C)[C@H](C)CO
barrier: 2.27 ± 0.03 eV
reaction energy: 0.28 ± 0.03 eV

---

reactant: COC(C)/C(S)=C(/C)O
product: C/C=C(/S)C(C)=O.CO
barrier: 1.29 ± 0.03 eV
reaction energy: 0.55 ± 0.03 eV